Computed reactions and barriers (gas phase, electronic energies; relative to the pair in contact; products in contact)

[F-:3].c1csc([CH:2]2C[O:1]2)c1 → c1csc([CH:2](C[O-:1])[F:3])c1 (two become one): broken O1–C2; formed C2–F3; barrier 49 ± 3 kJ/mol, ΔE -23 ± 3 kJ/mol

[F-:3].c1csc(C2[CH2:1][O:2]2)c1 → c1csc(C([CH2:1][F:3])[O-:2])c1 (two become one): broken C1–O2; formed C1–F3; barrier 52 ± 3 kJ/mol, ΔE -42 ± 3 kJ/mol

[F-:4].c1c[cH:3]c([CH:2]2C[O:1]2)s1 → C1=C[CH:3]([F:4])/C(=[CH:2]\C[O-:1])S1 (two become one): broken O1–C2; formed C3–F4; barrier 113 ± 3 kJ/mol, ΔE 70 ± 3 kJ/mol

[F-:4].c1c[s:3][c:1](C2CO2)[cH:2]1 → C(=C/[S-:3])/[C:2]#[C:1]C1CO1.[FH:4] (exchange): broken C1–S3, C2–H5; formed H5–F4; barrier 135 ± 3 kJ/mol, ΔE 100 ± 3 kJ/mol

[F-:4].c1csc([CH:3]2[CH2:1][O:2]2)c1 → [FH:4].c1csc([C:3](=[CH2:1])[O-:2])c1 (exchange): broken C1–O2, C3–H5; formed H5–F4; barrier 173 ± 9 kJ/mol, ΔE -146 ± 3 kJ/mol


COC1[CH2:1][O:2]1.[F-:3] → COC([CH2:1][F:3])[O-:2] (two become one): broken C1–O2; formed C1–F3; barrier 34 ± 2 kJ/mol, ΔE -83 ± 2 kJ/mol

CO[CH:2]1C[O:1]1.[F-:3] → CO[CH:2](C[O-:1])[F:3] (two become one): broken O1–C2; formed C2–F3; barrier 49 ± 2 kJ/mol, ΔE -39 ± 2 kJ/mol

CO[CH:3]1[CH2:1][O:2]1.[F-:4] → CO[C:3](=[CH2:1])[O-:2].[FH:4] (exchange): broken C1–O2, C3–H5; formed H5–F4; barrier 169 ± 9 kJ/mol, ΔE -196 ± 2 kJ/mol

CO[CH:3]1[CH2:1][O:2]1.[F-:4] → CO/[CH:3]=[CH:1]/[O-:2].[FH:4] (exchange): broken C1–H5, O2–C3; formed H5–F4; barrier 184 ± 2 kJ/mol, ΔE -90 ± 2 kJ/mol